Lowest calculated barriers found (gas phase, no zero-point energy; products apart; closed-shell steps only; from a machine-learned potential)

CCO/C(=C\SC)CC

| product | barrier (eV) | reaction energy (eV) |
|---|---|---|
| C=C.CCC(=O)CSC | 1.97 ± 0.03 | 0.17 ± 0.03 |
| C=C.CC/C(O)=C/SC | 2.84 ± 0.03 | 0.44 ± 0.03 |
| CC=C=CSC.CCO | 3.55 ± 0.03 | 1.23 ± 0.03 |

O/C=C1\CCCC=C1F

| product | barrier (eV) | reaction energy (eV) |
|---|---|---|
| O=CC1CCCC=C1F | 2.86 ± 0.03 | -0.14 ± 0.03 |
| O[C@H]1C2=C(F)[C@H]1CCC2 | 3.14 ± 0.03 | 2.56 ± 0.03 |
| OCC1=C(F)C=CCC1 | 3.17 ± 0.03 | 0.27 ± 0.03 |
| O=CC1=C(F)CCCC1 | 3.70 ± 0.03 | -0.37 ± 0.03 |
| OC[C@]12C[C@H]1CC=C2F | 4.27 ± 0.09 | 0.80 ± 0.03 |